Computed reactions and their energies (gas phase, electronic energies; reactants and products apart; machine-learned potential, ±0.9 kcal/mol)

C=[N+](C)[O-].O=C1C=C(c2ccc(Cl)cc2)C(=O)N1

| product | reaction energy (kcal/mol) | kind |
|---|---|---|
| CN1C[NH+]2C(=O)C(O1)C(c1ccc(Cl)cc1)=C2[O-] | 27.7 | cycloaddition |


C=[N+](C)[O-].NCC1=CC(=O)NC1=O

| product | reaction energy (kcal/mol) | kind |
|---|---|---|
| CN1C[C@H]2C(=O)NC(=O)[C@@]2(CN)O1 | -32.0 | [3+2] cycloaddition |
| CN(O)CNCC1=CC(=O)NC1=O | -18.1 | addition |
| CN1C[C@H]2C(=O)NC(=O)[C@@]2(N)CO1 | -36.2 |  |


C=[N+](C)[O-].N#CC1=CC(=O)NC1=O

| product | reaction energy (kcal/mol) | kind |
|---|---|---|
| CN1C[C@]2(C#N)C(=O)NC(=O)[C@@H]2O1 | -31.1 | [3+2] cycloaddition |
| C=NC.N#CC1=CC(=O)[NH+]([O-])C1=O | 53.7 | substitution at oxygen |
| C=NOC(=O)/C=C(/C#N)C(=O)NC | -8.7 |  |


C=[N+](C)[O-].O=C1C=C(c2ccncc2)C(=O)N1

| product | reaction energy (kcal/mol) | kind |
|---|---|---|
| CN(O)COC1=NC(=O)C(c2ccncc2)=C1 | 3.2 | addition |
| C=NO.COC1=C=C(c2ccncc2)C(=O)N1 | 61.3 |  |


C=[N+](C)[O-].O=C1C=C(Br)C(=O)N1

| product | reaction energy (kcal/mol) | kind |
|---|---|---|
| CN(O)COC1=NC(=O)C(Br)=C1 | 3.3 | addition |
| CN1C[C@]2(Br)C(=O)NC(=O)[C@@H]2O1 | -31.9 | [3+2] cycloaddition |
| CN(O)CN1C(=O)C=C(Br)C1=O | -20.5 | addition |
| CN(CBr)OC1=CC(=O)NC1=O | -19.6 |  |
| C=NC.O=C1NC2(C=C1Br)OO2 | 46.9 |  |


O=C1C=C(Cl)C(=O)N1.O=[O+][O-]

| product | reaction energy (kcal/mol) | kind |
|---|---|---|
| O=C1NC(=O)[C@]2(Cl)OOO[C@H]12 | -47.9 | [3+2] cycloaddition |


Cc1ccc(C2=CC(=O)NC2=O)cc1.O=[O+][O-]

| product | reaction energy (kcal/mol) | kind |
|---|---|---|
| Cc1ccc([C@]23OOO[C@H]2C(=O)NC3=O)cc1 | -47.2 | [3+2] cycloaddition |
| Cc1ccc(C2=CC(=O)NC2=O)c(OOO)c1 | -45.3 | addition |


N#Cc1ccc(C2=CC(=O)NC2=O)cc1.O=[O+][O-]

| product | reaction energy (kcal/mol) | kind |
|---|---|---|
| N#Cc1ccc([C@]23OOO[C@H]2C(=O)NC3=O)cc1 | -46.8 | [3+2] cycloaddition |
| N#CC1=CC=C(C2=CC(=O)NC2=O)[C@H]2OOO[C@@H]12 | -23.4 | cycloaddition |